Calculated reactions, lowest barriers found (electronic energies, gas phase; products apart; closed-shell steps only)

reaction, barrier, reaction energy (kJ/mol)
C[C@@H]1CS[C@]1(C)N=O>>CC(=[N+]=O)C(C)C[S-]  144 ± 9  +105 ± 9
C[C@@H]1CS[C@]1(C)N=O>>C=CCS/C(C)=N/O  185 ± 2  -44 ± 2
C[C@@H]1CS[C@]1(C)N=O>>C/C=C/S/C(C)=N\O  204 ± 2  -42 ± 2
CC1(Br)CCC(=N)O1>>Br.C=C1CCC(=N)O1  153 ± 2  +96 ± 3
CC1(Br)CCC(=N)O1>>CC(=O)CCC(=N)Br  167 ± 2  +27 ± 2
CC1(Br)CCC(=N)O1>>C[C@@H]1OC(=N)C[C@@H]1Br  268 ± 2  +21 ± 2
CC1(Br)CCC(=N)O1>>CC(O)(Br)CCC#N  282 ± 2  +12 ± 2
CC1(Br)CCC(=N)O1>>N=C1CCC(CBr)O1  285 ± 2  +21 ± 2
CC1(Br)CCC(=N)O1>>C=C(Br)CCC(N)=O  288 ± 2  +6 ± 2
CC1(Br)CCC(=N)O1>>C=C(Br)CCC(=N)O  314 ± 2  +59 ± 2
CC(C)C#CCN(C)O>>C/N=C/C#CC(C)C.O  245 ± 3  -104 ± 3
CC(C)C#CCN(C)O>>C=NCC#CC(C)C.O  257 ± 3  -90 ± 3
CC(C)C#CCN(C)O>>CC(C)=C=[C-]C[NH+](C)O  264 ± 3  +226 ± 3
CC(C)C#CCN(C)O>>CC(C)/C=C1\CN(C)O1  329 ± 3  -23 ± 3